Calculated reactions and barriers (gas phase, electronic energies; reactants and products apart)

CC1=C(CN)[O:1][CH:2]1N>>C/C(C(CN)=[O:1])=[CH:2]\N
broken O1–C2
Ea = 10 ± 1 kcal/mol   energy change -27 ± 1 kcal/mol

C[C:1]1=[C:2](CN)[O:3][CH:4]1N>>C[C:1]#[C:2]CN.N[CH:4]=[O:3]
broken C1–C4, C2–O3
Ea = 57 ± 1 kcal/mol   energy change 4 ± 1 kcal/mol


CSNCO[C:1](C)([OH:2])[S:3]C>>CSNCO[C:1](C)=[O:2].C[SH:3]
broken C1–S3, O2–H4; formed S3–H4
Ea = 40 ± 1 kcal/mol   energy change -5 ± 1 kcal/mol

CSNC[O:1][C:2](C)(SC)[OH:3]>>CSNC[OH:1].CS[C:2](C)=[O:3]
broken O1–C2, O3–H4; formed O1–H4
Ea = 43 ± 1 kcal/mol   energy change 0 ± 1 kcal/mol

CSC(C)(O)[O:3][CH2:2][NH:1]SC>>CSC(C)(O)[OH:3].CS[N:1]=[CH2:2]
broken N1–H4, C2–O3; formed O3–H4
Ea = 56 ± 1 kcal/mol   energy change 13 ± 1 kcal/mol

CSNCO[C:1](SC)([CH3:2])[OH:3]>>CSNCO[C:1](SC)=[CH2:2].[OH2:3]
broken C1–O3, C2–H4; formed O3–H4
Ea = 73 ± 1 kcal/mol   energy change 22 ± 1 kcal/mol

CSNC[O:1][C:2](O)(SC)[CH3:3]>>CSNC[OH:1].CS[C:2](O)=[CH2:3]
broken O1–C2, C3–H4; formed O1–H4
Ea = 74 ± 1 kcal/mol   energy change 22 ± 1 kcal/mol

CSNCO[C:1](SC)([CH3:2])[OH:3]>>CSNCO[C:1](SC)=[O:3].[CH4:2]
broken C1–C2, O3–H4; formed C2–H4
Ea = 85 ± 1 kcal/mol   energy change -9 ± 1 kcal/mol


C[C:1]#C[C@:2]1(C)[C@@H](N)[C@@H:3]1[CH3:4]>>C[CH:1]=C=[C:2](C)C(N)[CH:3]=[CH2:4]
broken C2–C3, C4–H5; formed C1–H5
Ea = 42 ± 1 kcal/mol   energy change -2 ± 1 kcal/mol

C[C@@H]1[C@:2](C)(C#C[CH3:1])[C@H:3]1N>>CC([C:2](C)=C=C=[CH2:1])[CH2:3]N
broken C1–H4, C2–C3; formed C3–H4
Ea = 77 ± 1 kcal/mol   energy change 5 ± 1 kcal/mol

CC#C[C@@]1(C)[C@@H:1](C)[C@@H:2]1[NH2:3]>>CC#CC(C)([CH2:1]C)[CH:2]=[NH:3]
broken C1–C2, N3–H4; formed C1–H4
Ea = 87 ± 1 kcal/mol   energy change -9 ± 1 kcal/mol


OCCOC([O:3][CH2:2][NH2:1])=[S:4]>>OCCOC(=[O:3])[SH:4].[NH:1]=[CH2:2]
broken N1–H5, C2–O3; formed S4–H5
Ea = 18 ± 1 kcal/mol   energy change 13 ± 1 kcal/mol

OCCOC(=S)[O:3][CH2:2][NH2:1]>>OCCOC(=S)[OH:3].[NH:1]=[CH2:2]
broken N1–H4, C2–O3; formed O3–H4
Ea = 42 ± 1 kcal/mol   energy change 21 ± 1 kcal/mol

OCCO[C:2](OC[NH2:1])=[S:3]>>OCCO[C:2]1([SH:3])OC[NH:1]1
broken N1–H4; formed N1–C2, S3–H4
Ea = 62 ± 1 kcal/mol   energy change 29 ± 1 kcal/mol

NCOC(=S)[O:1][CH2:2][CH2:3]O>>NCOC(=S)[OH:1].O[CH:3]=[CH2:2]
broken O1–C2, C3–H4; formed O1–H4
Ea = 74 ± 1 kcal/mol   energy change 14 ± 1 kcal/mol

NCOC(=S)O[CH2:1][CH2:2][OH:3]>>NCOC(=S)O[CH:1]=[CH2:2].[OH2:3]
broken C1–H4, C2–O3; formed O3–H4
Ea = 79 ± 1 kcal/mol   energy change 17 ± 1 kcal/mol


CO/C(=C/[OH:1])[C:2](=O)[OH:3]>>COC(C=[O:1])=[C:2]=O.[OH2:3]
broken O1–H4, C2–O3; formed O3–H4
Ea = 35 ± 1 kcal/mol   energy change 39 ± 1 kcal/mol

CO/C(=C/[OH:1])[C:2](O)=[O:3]>>COC1=C[O:1][C:2]1(O)[OH:3]
broken O1–H4; formed O1–C2, O3–H4
Ea = 60 ± 1 kcal/mol   energy change 42 ± 1 kcal/mol

CO/[C:1](=C/[OH:2])C(=[O:3])[OH:4]>>CO[CH:1](C=[O:2])C([OH:3])=[O:4]
broken O2–H5, O4–H6; formed C1–H6, O3–H5
Ea = 73 ± 1 kcal/mol   energy change 3 ± 1 kcal/mol


CC(C)=C[NH:1]N.C[Si:2]1(C)C[C:3]1=[NH:4]>>CC(C)=C[N:1](N)[Si:2](C)(C)C[C:3][NH2:4]
broken N1–H5, Si2–C3; formed N1–Si2, H5–N4
Ea = 7 ± 1 kcal/mol   energy change -33 ± 1 kcal/mol


O=C1C[C:2]2(SN2[BH2:1])[O:3]1>>O=C1C[C:2]2=[N+](S2)[BH2-:1][O:3]1
broken C2–O3; formed B1–O3
Ea = 28 ± 1 kcal/mol   energy change -1 ± 1 kcal/mol

BN1[S:1][C:2]12[CH2:3][C:4](=O)[O:5]2>>BN([SH:1])[C:2]([CH:3]=[C:4]=O)=[O:5]
broken S1–C2, C3–H6, C4–O5; formed S1–H6
Ea = 37 ± 1 kcal/mol   energy change -18 ± 1 kcal/mol

BN1S[C:1]12[CH2:2][C:3](=O)[O:4]2>>BN1S[C:1]1=[CH2:2].O=[C:3]=[O:4]
broken C1–O4, C2–C3
Ea = 41 ± 1 kcal/mol   energy change -7 ± 1 kcal/mol

B[N:1]1[S:2][C:3]12OC(=O)[CH2:4]2>>B[N:1]1[C:3](=[S:2])OC(=O)[CH2:4]1
broken N1–S2, C3–C4; formed N1–C4
Ea = 55 ± 2 kcal/mol   energy change -45 ± 1 kcal/mol


CSC(=[S:1])[SH:2].O=C=[C:3]=[CH:4]N1NO1>>CSC([S:1][CH:4](N1NO1)[CH:3]=C=O)=[S:2]
broken S2–H5; formed S1–C4, H5–C3
Ea = 7 ± 1 kcal/mol   energy change -35 ± 1 kcal/mol